Computed activation energies (gas phase, electronic energies; relative to separate molecules; closed-shell steps only)

# COCC(C)C.O=C(Br)C#CF
* COC(/C(=C\F)C(=O)Br)C(C)C, barrier 113 ± 4 kJ/mol
* COCC(C)CC(F)=C=C(O)Br, barrier 243 ± 4 kJ/mol
# CC1=C[C@@H](C)[C@@H](C)CN1
* C/C=C/C(C)=N.C=CC, barrier 269 ± 3 kJ/mol
* CC1=CC(C)[C-](C)C[NH2+]1, barrier 342 ± 3 kJ/mol
* C.CC1=NCC(C)C=C1, barrier 346 ± 3 kJ/mol
* CC(=N)/C=C(/C)C(C)C, barrier 387 ± 9 kJ/mol
# C=C/C=C(/C)F.FC(S)Br
* C/C=C/[C@@](C)(F)S[C@H](F)Br, barrier 154 ± 9 kJ/mol
* C[C@@H](F)/C=C\CS[C@@H](F)Br, barrier 157 ± 3 kJ/mol
* C/C(F)=C/[C@@H](C)S[C@H](F)Br, barrier 175 ± 9 kJ/mol
# C[C@@H]1C(=O)O[C@@]1(C)Cl
* C/C=C(\C)Cl.O=C=O, barrier 169 ± 2 kJ/mol